Computed reactions and their energies (gas phase, no zero-point energy; reactants and products apart; closed-shell steps only; ±0.7 kcal/mol)

Start: N[C@@]12OC[C@@H]1O2
* C=COC(N)=O, energy change -56 kcal/mol
* NC(=O)CC=O, energy change -61 kcal/mol


Start: N#CC1CCC(=S)/C1=C/N
* N#C[C@@H]1CCC2=C1[C@@H](N)S2, energy change +24 kcal/mol
* C#N.N=CC1=CCCC1=S, energy change +33 kcal/mol
* N=CC1=C(C=N)C(=S)CC1, energy change +17 kcal/mol
* N#C/C=C/CC(S)=C=CN, energy change +46 kcal/mol


Start: CB[C@@H]1C[C@H](/C=C/C)C1=C=O
* C/C=C/C1CB(C)CC1=C=O, energy change -33 kcal/mol
* C=C/C=C/CC(BC)C=C=O, energy change -6 kcal/mol


Start: BC(=C=S)NC.N#CCC=N
* B/C(=N/C)C(=S)C(N)CC#N, energy change -16 kcal/mol
* B/C(=N/C)C(=S)C(=N)CC=N, energy change -2 kcal/mol


Start: C/C=C1\SSCN=C1C(N)=O
* C/C=C1\SSCN=C1C(=N)O, energy change +15 kcal/mol
* CCC(=S)/C(=N\C=S)C(N)=O, energy change +17 kcal/mol
* C=CC(=S)/C(=N\CS)C(N)=O, energy change +24 kcal/mol
* CC1SCN=C(C(N)=O)C1=S, energy change +5 kcal/mol
* C/C=C(S)/C(=N\C=S)C(N)=O, energy change +18 kcal/mol


Start: N=C(O)CSS.S=C=CN1CO1
* O=C(CSS)NC(=S)/C=N\CO, energy change -85 kcal/mol
* [O-]C/N=C/C(=S)/[NH+]=C(\O)CSS, energy change -33 kcal/mol
* O=C(CSS)NC(C=S)N1CO1, energy change -39 kcal/mol


Start: C=C1N/C1=C/C.N#CC(N)O
* C[C@@H]1N=C([C@H](N)O)CC2=C1N2, energy change -1 kcal/mol
* C[C@@H]1N=C([C@@H](N)O)CC2=C1N2, energy change +2 kcal/mol
* C/C=C1/N[C@@]1(C)O[C@H](N)C#N, energy change -29 kcal/mol
* C/C=C1/NC1(C)N=C=C(N)O, energy change -3 kcal/mol
* C/C=C1/N[C@@]1(C)N[C@H](O)C#N, energy change -31 kcal/mol
* C/C=C1/N[C@@H]1CO[C@H](N)C#N, energy change -22 kcal/mol
* CCC1=C(COC(N)C#N)N1, energy change +4 kcal/mol


Start: C=N[C@@]1(C)NO[C@]1(C)O
* C=NC(C)(NO)C(C)=O, energy change -10 kcal/mol
* C=NC(C)=N.CC(=O)O, energy change -49 kcal/mol
* C=C(O)ON/C(C)=N/C, energy change -4 kcal/mol


Start: N=C1C=C1Cl.[SiH3]C1CC1
* ClC1C=C1N[SiH2]C1CC1, energy change -53 kcal/mol
* ClC1=C(N[SiH2]C2CC2)C1, energy change -44 kcal/mol
* ClC1=CC1N[SiH2]C1CC1, energy change -39 kcal/mol
* NC1=CC1(Cl)[SiH2]C1CC1, energy change -39 kcal/mol
* NC1=C(Cl)C1[SiH2]C1CC1, energy change -28 kcal/mol


Start: C/C(=C\C(=O)F)CS
* C=C(/C=C(\O)F)CS, energy change +24 kcal/mol
* CC1(/C=C(\O)F)CS1, energy change +18 kcal/mol
* CC1(CC(=O)F)CS1, energy change -2 kcal/mol
* C=C(C=C=O)CS.F, energy change +31 kcal/mol
* CC1(CS)C=C(F)O1, energy change +37 kcal/mol
* CC(F)(C=C=O)CS, energy change +16 kcal/mol
* CC(=C=C=O)CS.F, energy change +44 kcal/mol
* CC(=C=C(O)F)CS, energy change +42 kcal/mol


Start: C1COSC1.CC/C=N\SC
* CC[C@@H](NSC)[C@@H]1COSC1, energy change -16 kcal/mol
* CC.CS/N=C\C1CCSO1, energy change -1 kcal/mol


Start: O=CNC1=CNCN1
* O/C=N/C1=CNCN1, energy change +10 kcal/mol
* O=CNC1=C[N-]C[NH2+]1, energy change +28 kcal/mol
* O[C@@H]1NC2=NCN[C@@H]21, energy change +25 kcal/mol
* OC1NC2=CNCN21, energy change +35 kcal/mol
* O=CNC1=NCNC1, energy change -14 kcal/mol